Computed reactions, easiest found (gas phase, no zero-point energy; products apart; machine-learned potential)

# ClCC1BC1

| product | barrier (kJ/mol) | reaction energy (kJ/mol) | kind |
|---|---|---|---|
| C=CCBCl | 22 ± 2 | -197 ± 2 |  |
| BC/C=C\Cl | 59 ± 1 | -42 ± 2 |  |
| BC/C=C/Cl | 65 ± 1 | -42 ± 1 |  |


# CO[C@]1(F)C[C@@H]2O[C@H]1S2

| product | barrier (kJ/mol) | reaction energy (kJ/mol) | kind |
|---|---|---|---|
| COC(F)(C=S)CC=O | 120 ± 3 | -40 ± 3 |  |
| COC(F)(C=O)CC=S | 125 ± 3 | -36 ± 3 |  |
| CO.FC1=C[C@@H]2O[C@H]1S2 | 334 ± 3 | 190 ± 3 | loss of methanol |